Calculated reactions and barriers (electronic energies, gas phase; reactants and products apart; closed-shell steps only; machine-learned potential)

reactant: OCC1=C(CO)[CH2:3][CH2:2][O:1]1
product: OCC(/C(CO)=[CH:3]\[CH3:2])=[O:1]
bonds: broken O1-C2, C3-H4; formed C2-H4
barrier: 2.98 ± 0.02 eV
reaction energy: -0.23 ± 0.02 eV

reactant: OCC1=[C:3]([CH2:2][OH:1])CCO1
product: OCC1=[CH:3]CCO1.[O:1]=[CH2:2]
bonds: broken O1-H4, C2-C3; formed C3-H4
barrier: 3.27 ± 0.02 eV
reaction energy: 0.85 ± 0.02 eV

reactant: OCC1=C([CH2:1][OH:2])OC[CH2:3]1
product: OCC1=[CH:3]COC1=[CH2:1].[OH2:2]
bonds: broken C1-O2, C3-H4; formed O2-H4
barrier: 3.94 ± 0.02 eV
reaction energy: 0.25 ± 0.02 eV

reactant: OCC1=[C:1]([CH2:2]O)[O:3]CC1
product: OCC(CC[OH:3])=[C:1]=[CH:2]O
bonds: broken C1-O3, C2-H4; formed O3-H4
barrier: 3.96 ± 0.02 eV
reaction energy: 1.01 ± 0.02 eV


reactant: CS[C@H]1[C@H:1]2[O:2][C@H:3](C)[N:4]12
product: CSC([CH:1]=[O:2])/[N:4]=[CH:3]/C
bonds: broken C1-N4, O2-C3
barrier: 0.72 ± 0.03 eV
reaction energy: -1.40 ± 0.02 eV

reactant: CS[C@H]1[C@H:1]2[O:2][C@H:3](C)[N:4]12
product: CSC1[CH:1]=[N:4]1.C[CH:3]=[O:2]
bonds: broken C1-O2, C3-N4
barrier: 2.36 ± 0.03 eV
reaction energy: 0.41 ± 0.02 eV


reactant: CC/[CH:1]=[CH:2]\ON.ON[CH2:4]C(Cl)=[CH2:3]
product: CC[CH2:1][CH:2](ON)[CH2:3]/C(Cl)=[CH:4]/NO
bonds: broken C4-H5; formed C1-H5, C2-C3
barrier: 1.54 ± 0.04 eV
reaction energy: -1.23 ± 0.04 eV


reactant: CC(=O)C[PH:1]Br.SC[C:2]12C=[C:3]1[CH2:4]2
product: CC(=O)C[PH:1](Br)=[C:2](C=[C:3]=[CH2:4])CS
bonds: broken C2-C3, C2-C4; formed P1-C2
barrier: 1.33 ± 0.04 eV
reaction energy: -1.73 ± 0.04 eV

reactant: C[C:1](CPBr)=[O:2].SCC12C(=[CH:3]1)[CH2:4]2
product: C[C@@H:1](CPBr)[O:2][C@@H:3]1C2=[CH:4][C@@]21CS
bonds: broken C4-H5; formed C1-H5, O2-C3
barrier: 1.58 ± 0.04 eV
reaction energy: 0.30 ± 0.04 eV

reactant: C1=C2CC12C[SH:3].C[C:1](CPBr)=[O:2]
product: C[C@@:1](CPBr)([OH:2])[S:3]C[C@@]12C=C1C2
bonds: broken S3-H4; formed C1-S3, O2-H4
barrier: 1.75 ± 0.04 eV
reaction energy: -0.27 ± 0.04 eV